[1,3] shift of a group: 8 computed examples (gas phase, no zero-point energy; closed-shell steps only)

(barrier, reaction energy; kcal/mol)
C1=NCC2=COCC12>>O=C[C@]12CN=C[C@H]1C2  58.0 ± 2.1  -5.8 ± 0.6
NC1C=C=NSC1>>N#C[C@H]1SC[C@H]1N  13.2 ± 2.1  -44.2 ± 0.5
CC(=N)C#CN(Cl)C(N)=O>>CC(=N)C(Cl)=C=NC(N)=O  40.3 ± 2.1  -38.1 ± 0.7
CC(=O)N[SiH3]>>CC(=N)O[SiH3]  15.0 ± 0.3  3.4 ± 0.3
FC1B(S)C1=C=S>>FC(=S)C1=CB1S  51.9 ± 0.5  -12.4 ± 0.5
NC1(N)C=COC1>>NC1(N)CC1C=O  60.2 ± 0.5  4.6 ± 0.5
CCC/C(F)=C1/CS1>>C=C1SC1(F)CCC  35.6 ± 2.1  -1.9 ± 0.6
C=NC1(C)CS1>>CC1=NCCS1  51.2 ± 0.4  -24.9 ± 0.4